Calculated reaction path (gas phase, no zero-point energy; ±1.3 kcal/mol)

C=C(C)[C@@]12ON1[C@H]2Cl → C=C(C)C(=O)/N=C\Cl

Start (Å)
C 0.96 -0.54 -1.35
C 0.11 0.18 -0.63
C -0.22 1.62 -0.86
C -0.57 -0.45 0.51
O -1.87 -0.94 0.56
N -0.65 -1.81 0.94
C -0.27 -0.73 1.92
Cl 1.39 -0.83 2.41
H 1.49 -0.10 -2.19
H 1.15 -1.58 -1.12
H -0.00 2.21 0.03
H 0.37 2.02 -1.69
H -1.27 1.75 -1.09
H -0.97 -0.50 2.71

Saddle point (Å), 18.4 kcal/mol above the start
C 1.12 -0.61 -1.24
C 0.17 0.10 -0.63
C -0.09 1.56 -0.85
C -0.77 -0.56 0.31
O -2.04 -0.62 0.12
N -0.67 -1.92 0.88
C -0.41 -0.91 1.81
Cl 1.27 -0.57 2.15
H 1.78 -0.14 -1.96
H 1.24 -1.66 -1.04
H 0.07 2.12 0.07
H 0.57 1.95 -1.61
H -1.12 1.72 -1.15
H -1.05 -0.76 2.67

Product (Å), -80.7 kcal/mol from the start
C 1.03 -0.80 -0.98
C 0.08 0.11 -0.75
C -0.09 1.37 -1.55
C -0.90 -0.08 0.34
O -1.84 0.67 0.53
N -0.74 -1.24 1.14
C -0.22 -1.20 2.27
Cl 0.45 0.23 3.02
H 1.75 -0.66 -1.78
H 1.10 -1.70 -0.39
H 0.02 2.24 -0.91
H 0.65 1.42 -2.34
H -1.09 1.42 -1.98
H -0.14 -2.07 2.91

Bond lengths, start to saddle to product (Å; atoms in order): C4-C7 1.47, 1.58, 2.33; O5-N6 1.55, 2.04, 2.28